Isomers, calculated energies in kcal/mol (gas phase, electronic energies; best shapes found; from a machine-learned potential, ±0.5 kcal/mol)

isomer,energy
C=CC(=C=CO)CO,0
C/C=C(\C#CO)CO,6
C/C=C1/C(=C\O)C1O,11
C=C/C(=C\[C]O)CO,28